Lowest calculated barriers found (electronic energies, gas phase; relative to separate molecules; products apart, ions in contact; from a machine-learned potential)

reaction, reaction energy, barrier (kJ/mol)
CCN(C#CF)CC >> C=C.CCN=C=CF  -6 ± 2  176 ± 2
CCN(C#CF)CC >> CCN1[C]C(F)CC1  -116 ± 2  177 ± 2
CCN(C#CF)CC >> C/C=[N+](/[C-]=C/F)CC  +17 ± 2  184 ± 2
CCN(C#CF)CC >> CCN=C=C(F)CC  -133 ± 2  291 ± 2
CCN(C#CF)CC >> C=C.CCNC#CF  +94 ± 2  319 ± 2
CC(C)(C)[SH+]CS >> C.CC(C)=[S+]CS  +43 ± 2  223 ± 2
CS/C=N\C(O)CF >> CSC=N.O=CCF  +61 ± 2  182 ± 2
CS/C=N\C(O)CF >> C.O/C(CF)=N/C=S  +31 ± 2  279 ± 2
C[C@H]1S[C@@H]1N=O.N=C1C=CO1 >> C[C@H]1S/C1=N\O[C@@]1(N)C=CO1  -87 ± 3  141 ± 3
C/N=C(/O)Cl.C1=C2NOC2=CS1 >> CN(C(=O)Cl)C12CSC=C1NO2  -111 ± 4  116 ± 4
C/N=C(/O)Cl.C1=C2NOC2=CS1 >> C=N[C@](O)(Cl)[C@@]12CSC=C1NO2  -27 ± 4  183 ± 4
C/N=C(/O)Cl.C1=C2NOC2=CS1 >> C=N[C@](O)(Cl)[C@@H]1SC=C2ON[C@H]21  -20 ± 4  205 ± 4
CC(O)(CN)/N=C/N >> CC(=O)CN.N=CN  +53 ± 2  189 ± 2
CC(O)(CN)/N=C/N >> CC(O)(CN)NC=N  -6 ± 2  211 ± 2
CC(O)(CN)/N=C/N >> C/C(O)=N/CN.C=N  +106 ± 2  272 ± 2
CC(O)(CN)/N=C/N >> C=C(CN)/N=C/N.O  +79 ± 2  288 ± 2
CC(O)(CN)/N=C/N >> CC(=C\N)/N=C/N.O  +68 ± 2  308 ± 3
CC(O)(CN)/N=C/N >> C.N/C=N/C(=O)CN  +12 ± 2  342 ± 2
CN1CC[C@H](O)C[Si@@H]1F >> C=CCCN(C)[SiH](O)F  -67 ± 3  180 ± 3
CN1CC[C@H](O)C[Si@@H]1F >> CN1CCC=C[SiH]1F.O  +59 ± 3  268 ± 3
CN1CC[C@H](O)C[Si@@H]1F >> CN1CC=CC[SiH]1F.O  +57 ± 3  298 ± 3
CN1CC[C@H](O)C[Si@@H]1F >> CN(CCC=O)[SiH](C)F  +35 ± 3  357 ± 3
CN1CC[C@H](O)C[Si@@H]1F >> CCN(C)[SiH](F)CC=O  +37 ± 3  377 ± 3
CN1CC[C@H](O)C[Si@@H]1F >> C=N[Si@@H](F)C[C@@H](O)CC  +67 ± 3  454 ± 3
O=C(O)C#CO.S=C=C1C=CC1 >> O=C=C(C(=O)O)C1CC(=C=S)C1  -278 ± 4  56 ± 4
O=C(O)C#CO.S=C=C1C=CC1 >> O=C(C#CO)O[C@H]1S[C@@]12C=CC2  -66 ± 4  204 ± 4
O=C(O)C#CO.S=C=C1C=CC1 >> OC#CC(O)(O)C1C=CC1=C=S  -4 ± 4  205 ± 4
O=C(O)C#CO.S=C=C1C=CC1 >> O=C(C#CO)OC1CC(=C=S)C1  -84 ± 4  231 ± 4
CC1(F)CCN1 >> C=C1CCN1.F  +86 ± 2  171 ± 2
CC1(F)CCN1 >> CC1=NCC1.F  +59 ± 2  174 ± 2
CC1(F)CCN1 >> CC1=CCN1.F  +101 ± 2  183 ± 2
CC1(F)CCN1 >> C=C(F)CCN  +2 ± 2  303 ± 2
CC1(F)CCN1 >> CC(=N)CCF  -30 ± 2  347 ± 2
O=C(/C=C\OO)P1C=N1 >> O=C=CC=O.OP1=CN=1  -290 ± 3  72 ± 3
O=C(/C=C\OO)P1C=N1 >> O=C=C[C@H](OO)[C@H]1N=P1  +25 ± 3  171 ± 3
CCC1(O)SC=CC1=O >> CCC1(O)O/C1=C/C=S  +168 ± 3  176 ± 3
CCC1(O)SC=CC1=O >> CCC(=O)C(=O)CC=S  +57 ± 3  197 ± 3
CCC1(O)SC=CC1=O >> CCC(=O)/C(O)=C/C=S  +28 ± 3  223 ± 9
CCC1(O)SC=CC1=O >> C/C=C1\SC=CC1=O.O  +32 ± 3  288 ± 3
OCO[C@H]1O[C@H]2C[C@@H]12 >> O=CC/C=C\OCO  -109 ± 1  147 ± 1
OCO[C@H]1O[C@H]2C[C@@H]12 >> O=CC/C=C/OCO  -100 ± 1  163 ± 1
OCO[C@H]1O[C@H]2C[C@@H]12 >> C=O.O[C@H]1O[C@H]2C[C@@H]12  +70 ± 1  214 ± 1